Calculated start, saddle point and product (gas phase, no zero-point energy; from a machine-learned potential, ±0.5 kcal/mol)

CC(C)OC(=N)Cl → CC(C)OC#N.Cl (loss of hydrogen chloride)

15
reactant, positions in Å
C -1.302 -0.658 0.146
C 0.005 0.003 0.522
C -0.138 1.024 1.625
O 0.512 0.748 -0.624
C 1.149 0.040 -1.542
N 1.372 -1.197 -1.498
Cl 1.646 1.101 -2.840
H -2.036 0.099 -0.130
H -1.162 -1.346 -0.684
H -1.686 -1.219 0.998
H 0.752 -0.747 0.772
H -0.841 1.802 1.330
H 0.820 1.485 1.850
H -0.514 0.539 2.525
H 1.886 -1.506 -2.312

15
transition state, 44 kcal/mol above the reactant
C -1.045 -0.648 0.111
C 0.147 -0.117 0.853
C -0.102 1.128 1.654
O 1.249 0.315 -0.138
C 1.420 -0.314 -1.178
N 1.818 -1.006 -2.059
Cl -0.339 0.537 -3.021
H -1.463 0.106 -0.550
H -0.800 -1.525 -0.485
H -1.780 -0.940 0.861
H 0.658 -0.883 1.432
H -0.553 1.895 1.028
H 0.818 1.507 2.090
H -0.793 0.881 2.459
H 1.232 -0.770 -2.918

15
product, 12 kcal/mol relative to the reactant
C -1.100 0.137 0.019
C 0.169 0.058 0.830
C 0.178 0.941 2.047
O 1.311 0.537 0.009
C 1.524 -0.162 -1.042
N 1.727 -0.789 -1.997
Cl -0.516 -1.975 -3.996
H -1.301 1.170 -0.262
H -1.040 -0.473 -0.881
H -1.931 -0.229 0.620
H 0.407 -0.974 1.089
H -0.004 1.976 1.760
H 1.133 0.882 2.565
H -0.609 0.625 2.728
H 0.519 -1.554 -3.350

Bond lengths, start to saddle to product (Å; atoms in order): C5–Cl7 1.75, 2.69, 4.02; N6–H15 1.01, 1.07, 1.97; Cl7–H15 2.67, 2.05, 1.29